Computed reactions and their energies (electronic energies, gas phase; reactants and products apart; closed-shell steps only; ±4 kJ/mol)

CCCCOP.COCNC=O

| product | reaction energy (kJ/mol) |
|---|---|
| CCCCOPC(O)NCOC | -7 |

C=C1N2CC12N.CCCP1N=NS1

| product | reaction energy (kJ/mol) |
|---|---|
| C=NC(=C)/C(N)=P/CCC.N#[N+][S-] | -232 |

C=C(Br)/C=N/N.Oc1ccno1

| product | reaction energy (kJ/mol) |
|---|---|
| C[C@](Br)(/C=N/N)[C@@H]1C=NOC1=O | -118 |
| C/C(Br)=C/N=N.O=c1cc[nH]o1 | 14 |
| N/N=C/C(Br)COc1ccno1 | -61 |